Isomers, calculated energies in kcal/mol (electronic energies, gas phase; best shapes found; ±0.5 kcal/mol)

isomer,energy
C[C@@]12CCO[C@]1(C)S2,0.0
CC1=CCOC1(C)S,5.3
C=CC(C)(S)C(C)=O,6.4
CC(=S)/C(C)=C\CO,15.5
C=C(S)/C(C)=C\CO,20.9

isomer,energy
OCNC1CC[SiH2]O1,0.0
O=CCC[SiH2]NCO,18.9
O=C(CC[SiH3])NCO,19.8
OC/N=C(/O)CC[SiH3],36.2
OCN/C(O)=C/C[SiH3],43.8

isomer,energy
C[C@H]1C[C@H](P)C1=S,0.0
C[C@@H]1C(=S)C[C@@H]1P,2.9
C[C@@H]1S[C@@]12C[C@@H]2P,11.8
C=C[C@@]1(S)C[C@@H]1P,11.8
C/C(S)=C1/CC1P,16.2
C[C@H](S)C1=C[C@@H]1P,33.8

isomer,energy
C[OH+]CSCC#N,0.0
COCSCC#[NH+],3.3
COC[SH+]CC#N,11.4

isomer,energy
CC1NC=CC1=O,0.0
C#CC(=O)C(C)N,39.1
C#C/C(O)=C(/C)N,42.1
CC1NC=C=C1O,54.0

isomer,energy
[C-]#[N+]CC(OC)C(=C)Br,0.0
CO[C@@H]1CN=C2C[C@]21Br,31.9
CO[C@@H]1CN2[C@@]3(Br)C[C@@]123,54.9